Computed barriers for different R in [R]C(O)C=C ([1,3] shift of a group) (gas phase, electronic energies; closed-shell steps only; lowest routes found; machine-learned potential)

R = tert-butyl: C=CC(O)C(C)(C)C → CC(C)(C)/C=C/CO

barrier, eV
C=CC(O)CCO → OC/C=C/CCO: 2.81 ± 0.02
C=CC(O)C(C)(C)C → CC(C)(C)/C=C/CO: 2.93 ± 0.02
C=CC(O)CC → CC/C=C/CO: 2.95 ± 0.01
C=C[C@@H](O)[C@H]1CO1 → OC/C=C/C1CO1: 3.00 ± 0.01
C=CC(O)C(F)(F)F → OC/C=C/C(F)(F)F: 3.18 ± 0.03
C=CC(O)F → OC/C=C/F: 3.28 ± 0.02